Computed reactions and their energies (gas phase, electronic energies; products apart; closed-shell steps only; machine-learned potential, ±0.6 kcal/mol)

From N#CC1CC=CCC1

| product | reaction energy (kcal/mol) |
|---|---|
| C=CC#N.C=CC=C | 44.7 |
| C#N.C1=CCCC=C1 | 28.9 |
| [C-]#[N+]CC1CC=CC1 | 26.4 |